Easiest reactions found, calculated (electronic energies, gas phase; products apart; closed-shell steps only; machine-learned potential)

Start: CC(=S)CCN=N
* CC(=[SH+])CCN=[N-], Ea = 162 ± 9 kJ/mol   ΔE = 130 ± 9 kJ/mol
* C=C1CCNNS1, Ea = 168 ± 2 kJ/mol   ΔE = 1 ± 2 kJ/mol
* C=NNSC(=C)C, Ea = 175 ± 2 kJ/mol   ΔE = 33 ± 2 kJ/mol
* CC1=CCNNS1, Ea = 185 ± 2 kJ/mol   ΔE = -8 ± 2 kJ/mol
* C/C(S)=C/CN=N, Ea = 271 ± 2 kJ/mol   ΔE = 11 ± 2 kJ/mol


Start: C[C@H](CS)[C@@H](C)ON
* C=S.CCC(C)ON, Ea = 340 ± 2 kJ/mol   ΔE = 114 ± 2 kJ/mol